Computed reactant, transition state and product (gas phase, electronic energies; ±0.03 eV)

Fc1ccc(C2C=CC2)cc1 → C=C/C=C/c1ccc(F)cc1 (ring opening)

Start (Å)
C -0.6 -1.0 2.1
C 0.5 -1.7 2.4
C 1.5 -0.7 1.7
C 0.2 0.1 1.4
C -0.1 0.4 -0.0
C -0.0 1.6 -0.6
C -0.3 1.9 -1.9
C -0.6 0.8 -2.7
F -0.9 1.1 -4.0
C -0.7 -0.4 -2.2
C -0.5 -0.7 -0.9
H -1.6 -1.2 2.3
H 0.7 -2.7 2.9
H 2.0 -1.1 0.8
H 2.2 -0.2 2.4
H 0.1 1.0 2.0
H 0.2 2.5 0.1
H -0.2 2.9 -2.3
H -1.0 -1.2 -2.9
H -0.6 -1.7 -0.5

Saddle point (Å), 1.23 eV above the start
C -0.4 -0.8 2.1
C 0.4 -1.7 2.6
C 1.5 -1.7 1.7
C 0.4 0.0 1.2
C -0.1 0.4 -0.2
C -1.1 -0.2 -0.8
C -1.5 0.2 -2.1
C -0.9 1.3 -2.7
F -1.3 1.7 -3.9
C 0.2 2.0 -2.1
C 0.6 1.5 -0.8
H -1.5 -0.6 2.2
H 0.3 -2.2 3.6
H 1.4 -2.0 0.7
H 2.6 -1.8 2.1
H 1.2 0.6 1.6
H -1.6 -1.1 -0.4
H -2.3 -0.3 -2.6
H 0.6 2.8 -2.6
H 1.4 2.0 -0.3

Product (Å), -0.49 eV from the start
C 0.1 -1.1 1.6
C 0.8 -1.7 2.7
C 2.1 -2.0 2.6
C 0.6 -0.2 0.7
C -0.1 0.4 -0.5
C -1.3 -0.1 -1.0
C -2.0 0.5 -2.0
C -1.4 1.6 -2.6
F -2.1 2.2 -3.6
C -0.3 2.2 -2.1
C 0.4 1.6 -1.0
H -1.0 -1.3 1.5
H 0.3 -1.9 3.6
H 2.7 -1.8 1.7
H 2.6 -2.4 3.5
H 1.6 0.1 0.8
H -1.7 -1.1 -0.6
H -2.9 0.1 -2.5
H 0.1 3.1 -2.6
H 1.3 2.0 -0.7

Bond lengths, start to saddle to product (Å; atoms in order): C3–C4 1.58, 2.15, 3.04